Calculated reactions, lowest barriers found (gas phase, electronic energies; from a machine-learned potential)

product, reaction energy, barrier (kJ/mol)

CC[C@@H](CCS)[C@H]1CO1
CC[C@H]1CCS[C@@H]1CO	-131 ± 3	228 ± 3
CC/C(=C\CO)CCS	-42 ± 3	261 ± 3
CCC(CC=O)CCS	-87 ± 3	263 ± 9
CCC(CCS)C(C)=O	-120 ± 3	264 ± 9